Calculated relative energies of isomers, kcal/mol (gas phase, no zero-point energy; best shapes found; from a machine-learned potential, ±0.8 kcal/mol)

isomer,energy
CC(CN)(SC(N)=O)C(O)=S,0.0
CC(CN)(SC(N)=O)C(=O)S,0.8
C[C@@]1(C(O)=S)CN[C@@](N)(O)S1,9.6
CC(CN)(SC(=N)O)C(O)=S,18.3
C[C@@]1(SC(N)=O)CN[C@@]1(O)S,18.8